Lowest calculated barriers found (electronic energies, gas phase; closed-shell steps only; machine-learned potential)

# SSC1=COC1Cl
→ O=C/C(=C/Cl)SS: activation energy 0.88 ± 0.02 eV   reaction energy -1.08 ± 0.02 eV  (ring opening)

# C/C=C/C1=NC[SiH2]N1
→ C/C=C/[C-]1NC[SiH]=[NH+]1: activation energy 2.69 ± 0.03 eV   reaction energy 1.12 ± 0.02 eV  (hydrogen shift)
→ CC=C=C1NC[SiH2]N1: activation energy 2.87 ± 0.02 eV   reaction energy 1.30 ± 0.02 eV  ([1,3] hydrogen shift)
→ C=C/C=C1\NC[SiH2]N1: activation energy 2.99 ± 0.02 eV   reaction energy 0.43 ± 0.02 eV  ([1,5] hydrogen shift)
→ C=N[C-](/C=C/C)[NH+]=[SiH2]: activation energy 3.01 ± 0.09 eV   reaction energy 2.43 ± 0.02 eV  (ring opening)
→ CC=C=C=NC[SiH2]N: activation energy 3.53 ± 0.02 eV   reaction energy 1.84 ± 0.02 eV
→ CC/C=C1\N=C[SiH2]N1: activation energy 3.78 ± 0.02 eV   reaction energy 0.29 ± 0.02 eV  ([1,5] hydrogen shift)
→ CC1CC2=N[SiH2]CN21: activation energy 3.83 ± 0.03 eV   reaction energy 0.56 ± 0.02 eV